[3,3] sigmatropic shift: 12 computed examples (electronic energies, gas phase; closed-shell steps only; machine-learned potential)

reaction energy in eV
C=C1CC=C2NCN2O1 → O=C1CC(C2=NCN2)C1: -1.91 ± 0.03
COc1ccc(COP(=O)(O)O)cc1 → C=C1C=CC(OC)=CC1OP(=O)(O)O: 1.16 ± 0.04
CC(=C=O)C(F)=C=C=S → CC#COC(=S)C#CF: 2.71 ± 0.03
CC(=O)OC(C=N)[SiH2]F → CC(=O)ON/C=C/[SiH2]F: 1.38 ± 0.03
C=N[C@](C)(Cl)[C@@H](C)C#N → CC=C=NC/N=C(/C)Cl: 1.10 ± 0.03
N#CCOP(=O)(O)O → C=C=NOP(=O)(O)O: 2.53 ± 0.02
C=C(Cl)C(=C)C(C)=C=O → C=C=C(Cl)COC#CC: 2.46 ± 0.03
C=C(C)OCC1=C(C)CC1 → C=C1CCC1(C)CC(C)=O: -0.85 ± 0.02
O=P(O)(O)OCc1ccncc1 → C=C1C=CN=CC1OP(=O)(O)O: 1.30 ± 0.04
O=P(O)(O)OCc1ccc(F)cc1 → C=C1C=CC(F)=CC1OP(=O)(O)O: 1.25 ± 0.04
C=C[C@H](C)[C@@](C)(Br)C=N → C/C=C/CN/C=C(\C)Br: 0.37 ± 0.03
C=CCC=C=S → C#CSCC=C: 0.65 ± 0.02